Computed reactions, easiest found (electronic energies, gas phase; relative to separate molecules; closed-shell steps only)

Reactions of C[C@@H]1CCC[C@@H](N(C)C)O1

| product | barrier (kcal/mol) | reaction energy (kcal/mol) |
|---|---|---|
| C=CCCCC(O)N(C)C | 71.4 ± 0.7 | +16.0 ± 0.7 |
| CN(C)[C@@H]1CCC[C@H](O)C1 | 94.0 ± 0.7 | -5.0 ± 0.7 |
| C=COC(CCC)N(C)C | 114.5 ± 0.7 | +20.0 ± 0.7 |

---

Reactions of O=C=C1SCS1

| product | barrier (kcal/mol) | reaction energy (kcal/mol) |
|---|---|---|
| C=[S+]C([S-])=C=O | 37.3 ± 2.0 | +12.9 ± 0.4 |

---

Reactions of CC1(C)C=CS1.O/C=C(\S)CO

| product | barrier (kcal/mol) | reaction energy (kcal/mol) |
|---|---|---|
| CC1(C)C[C@@H]([C@H](O)C(=S)CO)S1 | 15.7 ± 0.8 | -29.1 ± 0.8 |
| CC1(C)C[C@@H]([C@@](S)(C=O)CO)S1 | 24.8 ± 0.8 | -34.5 ± 0.8 |
| CC1(C)CC(O/C=C(\S)CO)S1 | 39.6 ± 0.8 | -18.3 ± 0.8 |
| CC1(C)SCC1O/C=C(\S)CO | 58.3 ± 0.8 | -17.3 ± 0.8 |

---

Reactions of CN1C2=COC=C21.SC1C=NO1

| product | barrier (kcal/mol) | reaction energy (kcal/mol) |
|---|---|---|
| CN1C2=C1[C@@H]1O[C@H]2N2O[C@@H](S)[C@@H]12 | 14.4 ± 0.8 | -21.6 ± 0.8 |